Lowest calculated barriers found (gas phase, electronic energies; reactants and products apart; closed-shell steps only; from a machine-learned potential)

reaction, barrier, reaction energy (kcal/mol)
C=C/C=C\OC.CC(=O)OC1CO1>>CO[C@H]1C=CCO[C@@]1(C)O[C@@H]1CO1  45 ± 1  -5 ± 1
C=C/C=C\OC.CC(=O)OC1CO1>>COC/C=C\CC1(OC(C)=O)CO1  59 ± 1  -21 ± 1
FC(F)(F)[C@H]1O[C@H]1C1CCC1>>OC(C=C1CCC1)C(F)(F)F  63 ± 1  -13 ± 1
FC(F)(F)[C@H]1O[C@H]1C1CCC1>>O=C(CC1CCC1)C(F)(F)F  63 ± 2  -21 ± 1
FC(F)(F)[C@H]1O[C@H]1C1CCC1>>FC(F)(F)[C@@H]1[C@H]2CCCO[C@@H]21  101 ± 2  14 ± 1
CC(O)(CN)C(=O)F>>CC1(O)CNC1=O.F  42 ± 1  17 ± 1
CC(O)(CN)C(=O)F>>C/C(O)=C(/O)F.C=N  52 ± 1  49 ± 1
CC(O)(CN)C(=O)F>>CC(O)(F)CN.[C-]#[O+]  68 ± 1  10 ± 1
CC(O)(CN)C(=O)F>>C/C(=C/N)C(=O)F.O  77 ± 1  1 ± 1
CC(O)(CN)C(=O)F>>CC(F)(CN)C(=O)O  83 ± 1  -3 ± 1
CC(O)(CN)C(=O)F>>CC(=O)C(=O)F.CN  98 ± 1  22 ± 1
C=C1NNCOC1=O>>C=[NH+]NC(=C)C(=O)[O-]  42 ± 1  40 ± 1
C=C1NNCOC1=O>>C=NNC(=C)C(=O)O  43 ± 1  -4 ± 1
C=C1NNCOC1=O>>CC(=N)C(=O)OC=N  56 ± 1  -20 ± 1
C=C1NNCOC1=O>>CC1=NNCOC1=O  66 ± 1  -12 ± 1
C=C1NNCOC1=O>>CC12NN1COC2=O  80 ± 1  2 ± 1
CN(C)C.FCC1CO1>>C[N+](C)(C)C(C[O-])CF  45 ± 1  9 ± 1
c1ccc(CC2CO2)cc1.c1ccoc1>>C1=C[C@H]2[C@@H]3C=C[C@@](C[C@@H]4CO4)(C=C3)[C@H]2O1  42 ± 1  15 ± 1
c1ccc(CC2CO2)cc1.c1ccoc1>>C1=CC(CC2CO2)(c2ccoc2)C=CC1  66 ± 1  12 ± 1
C1SN2ON12.NCNOC=O>>N/C=N\OC=O.O=NNCS  33 ± 1  -80 ± 1
CNC.COCC1CO1>>COCC(CO)N(C)C  46 ± 1  -32 ± 1
CNC.COCC1CO1>>COCC(O)CN(C)C  47 ± 1  -36 ± 1
CNC.COCC1CO1>>COCC([O-])C[NH+](C)C  49 ± 1  6 ± 1
CNC.COCC1CO1>>CNCOC(C)COC  67 ± 2  -34 ± 1
C/C=C(\C)CC.C=C(C)NCl>>C=C[C@](C)(CC)C[C@@H](C)NCl  39 ± 1  -17 ± 1
C/C=C(\C)CC.C=C(C)NCl>>C=C(C[C@H](C)[C@@H](C)CC)NCl  88 ± 1  -19 ± 1
FCC1CO1.N>>NC(CO)CF  52 ± 1  -30 ± 1
O=C1BCS1>>OC1=[B-]2C[S+]21  101 ± 2  45 ± 1
C=[N+]=[N-].COCC1CO1>>N#N.[CH2-][O+](C)CC1CO1  29 ± 1  20 ± 1
C=[N+]=[N-].COCC1CO1>>C=NN1OCC1COC  57 ± 1  5 ± 1
C=[N+]=[N-].COCC1CO1>>C=N/N=C\COC.C=O  65 ± 2  -14 ± 1